[1,2] hydrogen shift, calculated (electronic energies, gas phase; closed-shell steps only)

(barrier, reaction energy; kJ/mol)
CC[Si-]1CC1C#[O+] | CC[SiH]1CC1=C=O | 106 ± 2 | -58 ± 2
C=C(Cl)C(CC)N=O | C=C(Cl)/C(CC)=[NH+]\[O-] | 187 ± 2 | -39 ± 2
CNN1C=CCC1=O | CN[N+]1=CCC=C1[O-] | 208 ± 2 | 103 ± 2
CNN1C=CCC1=O | CN[N+]1=CC=CC1[O-] | 223 ± 2 | 201 ± 2
Fc1c[nH]s/c1=N/[SiH3] | Fc1c[n-][sH+]/c1=N/[SiH3] | 241 ± 2 | 149 ± 2
CC1CC=NN1 | CC1CC=[NH+][N-]1 | 276 ± 2 | 101 ± 2
CC1=C(C)NCC=C1 | CC1=CCC=[NH+][C-]1C | 312 ± 9 | 94 ± 2
CC1CC=NN1 | CC1C[C]NN1 | 316 ± 2 | 158 ± 2
COC(=O)[O-] | [CH2-][OH+]C(=O)[O-] | 337 ± 1 | 272 ± 1
C/C=N\NC(C)(C)O | C[C]NNC(C)(C)O | 337 ± 2 | 178 ± 2
CC(N)C1(C)N=CC=N1 | C[C@H](N)[C@]1(C)N=C[C]N1 | 339 ± 3 | 144 ± 3
CC/N=C(/OCC)SN | C[CH-]/[NH+]=C(/OCC)SN | 345 ± 3 | 178 ± 3